Loss of ammonia, calculated barrier (gas phase, electronic energies; closed-shell steps only; machine-learned potential, ±2 kJ/mol)

barrier in kJ/mol
C=C=CC(N)(O)NCC | C=C=CC(=O)NCC.N | 167
CC1(N)CCCP1 | CC1=PCCC1.N | 198
C[C@@H]1C[C@@H](N)N=N1 | CC1=NN=CC1.N | 216
C=C(C)CNNC(N)CBr | C=C(C)CN/N=C/CBr.N | 250
NN1C=CC(=S)C1 | N.S=C1C=CN=C1 | 256
CC(N)C/C=N/CO | C/C=C/C=N/CO.N | 257
C/N=C(\Cl)C(CN)OC | C=C(OC)/C(Cl)=N/C.N | 261
C=CSC(C)(Cl)CNN | C=CSC(C)(Cl)C=N.N | 281
CNC(N)CSC | CN/C=C/SC.N | 283
CC1(N)CCCP1 | CC1=CCCP1.N | 303